Calculated reaction energies (electronic energies, gas phase; products apart)

reaction, reaction energy (kcal/mol)
ClP[C@]12C[C@H]1C=N2>>ClPC1=NC=CC1  -43.2 ± 0.5
ClP[C@]12C[C@H]1C=N2>>ClPC1=N[C@@H]2C[C@H]12  2.2 ± 0.5
ClP[C@]12C[C@H]1C=N2>>Cl/P=C1/CC=CN1  -49.7 ± 0.5
C/C(CS)=C1\CC1(C)N>>C=C(CS)/C(C)=C(/C)N  -18.9 ± 0.6
C/C(CS)=C1\CC1(C)N>>C=C(/C(C)=C/S)C(C)N  -16.7 ± 0.6
C=C=C=CSCC=C>>C=C=C(C=S)CC=C  -12.9 ± 0.6
C=C=C=CSCC=C>>C#CC=C.C=CC=S  13.3 ± 0.6
C=C=C=CSCC=C>>C=C=C=C=S.C=CC  16.6 ± 0.6
C=C=C=CSCC=C>>C=C=C.C=C=CC=S  23.8 ± 0.6
C=NC[C@H](C#N)N[C@@H](C)S>>C=NC[C@H](C#N)[NH2+][C@@H](C)[S-]  24.3 ± 0.7
C=NC[C@H](C#N)N[C@@H](C)S>>C=NCC(C#N)/N=C/C.S  15.0 ± 0.7
C=NC[C@H](C#N)N[C@@H](C)S>>C=NCN=C=CNC(C)S  36.0 ± 0.7
C=NC[C@H](C#N)N[C@@H](C)S>>C=NC.CC(S)/N=C\C#N  23.6 ± 0.7
C=NC[C@H](C#N)N[C@@H](C)S>>C[C@@H](S)N1CNC[C@@H]1C#N  -10.1 ± 0.7
CCS/C(CC)=C1\OC1CCl>>CC/[S+]=C(CC)\C([O-])=C/CCl  11.5 ± 2.1
CCS/C(CC)=C1\OC1CCl>>C=C.CCC(=S)[C@H]1O[C@@H]1CCl  15.1 ± 0.8
CCS/C(CC)=C1\OC1CCl>>C=C.CCC(=S)[C@H]1O[C@H]1CCl  16.9 ± 0.8
CCS/C(CC)=C1\OC1CCl>>CCS/C(CC)=C(O)/C=C/Cl  -27.2 ± 0.8
CCS/C(CC)=C1\OC1CCl>>CCS/C(CC)=C(\C=O)CCl  -30.1 ± 0.8
CCS/C(CC)=C1\OC1CCl>>C=C1O/C1=C(/CC)SCC.Cl  24.5 ± 0.8
NC=C=C(Cl)N(S)SN>>N/C=C/C(Cl)=[N+](\[S-])SN  -24.9 ± 0.7
NC=C=C(Cl)N(S)SN>>N/C=C(SN)/C(Cl)=N/S  -39.7 ± 0.7
NC=C=C(Cl)N(S)SN>>N/C=C\C(Cl)=N/S.N=S  7.2 ± 2.1
NC=C=C(Cl)N(S)SN>>N/C=C(S)\C(Cl)=N\SN  -42.9 ± 0.6
NC=C=C(Cl)N(S)SN>>[NH-]C=C=C(Cl)[NH+](S)SN  47.0 ± 0.6